Addition, calculated barrier and reaction energy (electronic energies, gas phase; relative to separate molecules; closed-shell steps only; ±0.8 kcal/mol)

(barrier, reaction energy; kcal/mol)
COCC1=CC(=O)C=CC1=O.[CH2-][S+](C)C>>COCC1=CC(=O)C(C[S+](C)C)C=C1[O-]  5  -17
NC#CC=O.O=COC1CC1>>N=C=C(C=O)OCOC1CC1  54  +1
C=C(N)PC=O.O=c1[nH]cco1>>C=C(N)/P=C/OC1COC(=O)N1  27  -12
C#CC(S)BN.CC/N=C(/N)F>>C=C([C@H](S)BN)[C@@](N)(F)/N=C\C  42  -28
BC(C)N=C.CSOC(=N)O>>BC(C)N(C)NC(=O)OSC  46  -11
C=C(C)C(F)Br.C=C1NC1CF>>CC(C)(CC1=N[C@H]1CF)[C@@H](F)Br  33  -32
C=C(N)/C=C/N.[C-]#[N+]C(=O)SN>>C=C(/C=C/N)N[C]/N=C(\O)SN  34  +1
CS[Si](C)(O)P.NCN=C=CF>>CS[Si](C)(P)O/C(=C/F)NCN  44  -27
C=C(N)PC=O.O=c1[nH]cco1>>C=C(NC1(O)NC=CO1)PC=O  48  +10
COC#CNO.C[Si](C)(C)C#N>>COC(=C=NO)C(=N)[Si](C)(C)C  23  -22
CON=C=NO.FC([SiH3])P>>CO/N=C\N(O)[SiH2]C(F)P  36  -53
N=N/C(Cl)=C/N.O[SiH2]P>>N/N=C(/Cl)[C@H](N)[Si@@H](O)P  25  -29
CC(C)(Br)C#N.N=N[C@H]1C[C@H]1F>>CC(C)(Br)C(=N)/N=N/[C@H]1C[C@H]1F  47  -11
NC1=C(O)NN1.S=C1CSC1S>>N=C1NN[C@]1(O)[C@@]1(S)CS[C@@H]1S  5  -41
C=NC1NN1.NOC1(F)CC1>>FC1(ONCNC2NN2)CC1  41  -17